Calculated start, saddle point and product (gas phase, no zero-point energy; from a machine-learned potential, ±3 kJ/mol)

CS(=O)(=O)CC(=O)CCC#N → C=S(C)(=O)OC(=O)CCC#N ([1,3] shift of a group)

Start (Å)
C 1.482 0.704 0.145
C -0.014 0.545 0.241
O -0.589 0.370 1.291
C -0.783 0.545 -1.064
C 2.152 0.745 1.514
C 1.852 1.990 2.220
N 1.618 2.994 2.743
S -1.065 -1.136 -1.607
C -2.248 -1.759 -0.459
O -1.669 -1.074 -2.902
O 0.170 -1.842 -1.418
H 1.705 1.603 -0.432
H 1.846 -0.145 -0.439
H -1.749 1.032 -0.946
H -0.230 0.997 -1.887
H 3.232 0.665 1.405
H 1.808 -0.089 2.122
H -1.863 -1.650 0.550
H -3.180 -1.218 -0.588
H -2.376 -2.808 -0.718

Saddle point (Å), 236 kJ/mol above the start
C 1.778 -0.110 0.208
C 0.383 -0.657 0.328
O -0.125 -1.053 1.338
C -0.754 0.885 -0.747
C 2.137 0.735 1.425
C 1.371 1.980 1.492
N 0.776 2.971 1.537
S -1.145 -0.547 -1.490
C -2.529 -1.173 -0.609
O -1.303 -0.754 -2.895
O 0.052 -1.415 -0.974
H 1.908 0.435 -0.721
H 2.433 -0.983 0.177
H -1.603 1.416 -0.338
H -0.059 1.483 -1.326
H 3.196 0.990 1.400
H 1.946 0.166 2.333
H -2.309 -1.132 0.455
H -3.393 -0.570 -0.878
H -2.658 -2.199 -0.943

Product (Å), 168 kJ/mol from the start
C 1.952 -0.423 0.364
C 0.464 -0.275 0.156
O -0.315 0.017 1.032
C -1.978 1.426 -1.286
C 2.387 0.082 1.735
C 2.273 1.538 1.836
N 2.201 2.691 1.882
S -1.502 -0.044 -1.643
C -2.409 -1.203 -0.685
O -1.356 -0.427 -3.013
O 0.122 -0.534 -1.111
H 2.471 0.097 -0.438
H 2.195 -1.482 0.263
H -2.217 1.619 -0.253
H -1.650 2.205 -1.954
H 3.423 -0.191 1.924
H 1.768 -0.365 2.512
H -2.471 -0.834 0.333
H -3.386 -1.283 -1.152
H -1.873 -2.147 -0.728

Bond lengths, start to saddle to product (Å; atoms in order): C2–C4 1.52, 2.20, 3.31; C2–O11 2.91, 1.54, 1.34